Calculated reaction energies (gas phase, electronic energies; products apart; ±0.03 eV)

# NC1=C2NC2CCS1

| product | reaction energy (eV) | kind |
|---|---|---|
| N=C1SCCC=C1N | -2.05 |  |
| [NH-]C1=CCCSC1=[NH2+] | -0.65 | ring opening |
| C=C.NC(=S)C1=CN1 | 1.96 | retro-[4+2] cycloaddition |
| N=C=C1NC1CCS | 0.76 |  |
| C=CC1N/C1=C(\N)S | 0.31 |  |